Computed reactions and their energies (gas phase, electronic energies; reactants and products apart; closed-shell steps only)

reaction, reaction energy (kcal/mol)
C=CC(CC)(CCN)C(N)=O -> C=CC(CC)CCNC(N)=O | -8.1 ± 0.8
C=CC(CC)(CCN)C(N)=O -> C=CC(CC)CCN.N=C=O | 16.7 ± 0.8
CC1CC(F)=C(Cl)S1 -> C=CC/C(F)=C(\S)Cl | 18.8 ± 0.6
CC1CC(F)=C(Cl)S1 -> C=CCC(F)C(=S)Cl | 14.0 ± 0.6
CC1CC(F)=C(Cl)S1 -> CC/C=C(/F)C(=S)Cl | 13.2 ± 0.6
CC1CC(F)=C(Cl)S1 -> C/C=C/C(F)C(=S)Cl | 12.8 ± 0.6
CC1CC(F)=C(Cl)S1 -> C/C=C\C(F)C(=S)Cl | 13.8 ± 0.6
CC1CC(F)=C(Cl)S1 -> C[C@@H]1S[C@]2(Cl)[C@H]1[C@@H]2F | 26.1 ± 0.6
NOC(=O)C=S -> O=C1ONC1S | -0.8 ± 0.4
NOC(=O)C=S -> NSC1OC1=O | -13.2 ± 0.4
NOC(=O)C=S -> NOC(O)=C=S | 32.9 ± 0.4
BrNN(Br)C1COCO1 -> Br.Br/N=N\C1COCO1 | -15.5 ± 0.7
BrNN(Br)C1COCO1 -> BrNN1COCOC1Br | -14.8 ± 0.6
C1=NCOC12NP2 -> P=[NH+][C-]1C=NCO1 | 3.4 ± 0.5
C1=NCOC12NP2 -> NPc1cnco1 | -30.6 ± 0.5
C1=NCOC12NP2 -> OC/N=C\C1=[PH]=N1 | 18.1 ± 0.5
C1=NCOC12NP2 -> OC/N=C\C1=PN1 | 32.3 ± 0.5
C/C(N)=N\SCSC(C)C -> CC(=N)NSCSC(C)C | 2.6 ± 0.7
C/C(N)=N\SCSC(C)C -> C=C(N)N=S.CSC(C)C | 49.0 ± 2.1
CSC(C)[SiH3].NC#CC=O -> CSC(C)[SiH2]C(N)=C=CO | -27.7 ± 0.7
CSC(C)[SiH3].NC#CC=O -> CC([SiH3])SCC(N)=C=CO | -20.2 ± 0.7
CSC(C)[SiH3].NC#CC=O -> CSC(C)([SiH3])C(N)=C=CO | -22.2 ± 0.7
CSC(C)[SiH3].NC#CC=O -> CSC([SiH3])CC(N)=C=CO | -19.8 ± 0.7
C=C(N)/C=C/N.[C-]#[N+]C(=O)SN -> NSC(=O)N1[C]CC(N)=CC1N | -15.7 ± 0.8
C=C(N)/C=C/N.[C-]#[N+]C(=O)SN -> C=C(/C=C/N)N[C]/N=C(\O)SN | 1.1 ± 0.8